Computed barriers and reaction energies (electronic energies, gas phase; reactants and products apart; closed-shell steps only)

reactant: B1CC([NH2:3])S1.C1NC1O[C:2]#[N:1]
product: B1C[C@H]([NH:3][C:2](O[C@H]2CN2)=[NH:1])S1
bonds: broken N3-H4; formed N1-H4, C2-N3
reaction energy: -30.8 ± 0.8 kcal/mol
barrier: 45.8 ± 0.8 kcal/mol

* * *

reactant: C[C@:1]1([PH2:2])C[C@@H](N)CC[O:3]1
product: C[C:1](CC(N)CC[OH:3])=[PH:2]
bonds: broken C1-O3, P2-H4; formed O3-H4
reaction energy: 10.6 ± 0.6 kcal/mol
barrier: 51.6 ± 0.6 kcal/mol

reactant: N[C@H]1CC[O:3][C@:2](P)([CH3:1])C1
product: NC(CC[OH:3])C[C:2](P)=[CH2:1]
bonds: broken C1-H4, C2-O3; formed O3-H4
reaction energy: 11.8 ± 0.6 kcal/mol
barrier: 72.1 ± 0.6 kcal/mol

reactant: C[C@:1]1(P)[CH2:2][C@@H](N)CC[O:3]1
product: C/[C:1](P)=[CH:2]\C(N)CC[OH:3]
bonds: broken C1-O3, C2-H4; formed O3-H4
reaction energy: 13.0 ± 0.6 kcal/mol
barrier: 81.4 ± 0.6 kcal/mol

* * *

reactant: O=C1C2(OCC2N/C=C/O)C(=[O:2])[CH2:1]1
product: O=C1[C@@]2(OC[C@H]2N/C=C/O)C([OH:2])=[CH:1]1
bonds: broken C1-H3; formed O2-H3
reaction energy: -0.1 ± 0.9 kcal/mol
barrier: 73.1 ± 1.0 kcal/mol

* * *

reactant: O=[C:2](N=[CH2:1])[CH:3]=[NH:4]
product: O=[C:2]=N[CH3:1].[CH:3]#[N:4]
bonds: broken C2-C3, N4-H5; formed C1-H5
reaction energy: -8.4 ± 0.4 kcal/mol
barrier: 37.5 ± 0.5 kcal/mol

reactant: N=C[C:3](=O)[N:2]=[CH2:1]
product: N=C[CH:3]=O.[CH:1]#[N:2]
bonds: broken C1-H4, N2-C3; formed C3-H4
reaction energy: 11.8 ± 0.4 kcal/mol
barrier: 76.9 ± 0.4 kcal/mol

* * *

reactant: O[CH2:1]C=C=[C:2]1C(=[S:4])[CH2:3]1
product: O/[CH:1]=C/C#[C:2]C(=[CH2:3])[SH:4]
bonds: broken C1-H5, C2-C3; formed S4-H5
reaction energy: -28.5 ± 0.6 kcal/mol
barrier: 53.9 ± 0.7 kcal/mol

reactant: S=C1CC1=C=[CH:3][CH2:2][OH:1]
product: S=C1CC1=C=[CH2:3].[O:1]=[CH2:2]
bonds: broken O1-H4, C2-C3; formed C3-H4
reaction energy: 19.7 ± 0.6 kcal/mol
barrier: 84.8 ± 0.6 kcal/mol

* * *

reactant: C1C(=[O:3])[NH:4]1.o1oo[c:2](=[O:1])oo1
product: C1C([O:3][C:2]2([OH:1])OOOOO2)=[N:4]1
bonds: broken N4-H5; formed O1-H5, C2-O3
reaction energy: 2.4 ± 0.8 kcal/mol
barrier: 20.1 ± 0.8 kcal/mol

* * *

reactant: C[CH2:4][CH2:3][O:2]C(Cl)=[CH2:1]
product: C[CH:4]=[CH2:3].ClC([CH3:1])=[O:2]
bonds: broken O2-C3, C4-H5; formed C1-H5
reaction energy: -4.8 ± 0.5 kcal/mol
barrier: 40.6 ± 0.5 kcal/mol

reactant: CCCO[C:2](=[CH2:1])[Cl:3]
product: CCCO[C:2]#[CH:1].[ClH:3]
bonds: broken C1-H4, C2-Cl3; formed Cl3-H4
reaction energy: 40.6 ± 0.5 kcal/mol
barrier: 59.5 ± 0.5 kcal/mol

reactant: C=C(Cl)[O:1][CH2:2][CH2:3]C
product: C=C(Cl)[OH:1].C[CH:3]=[CH2:2]
bonds: broken O1-C2, C3-H4; formed O1-H4
reaction energy: 15.8 ± 0.5 kcal/mol
barrier: 65.3 ± 0.5 kcal/mol

reactant: CC[CH2:3][O:2]C(Cl)=[CH2:1]
product: CC[CH2:3][CH2:1]C(Cl)=[O:2]
bonds: broken O2-C3; formed C1-C3
reaction energy: -27.7 ± 0.5 kcal/mol
barrier: 67.6 ± 0.5 kcal/mol

reactant: C=[C:1](OCC[CH3:3])[Cl:2]
product: C=[C:1]1OCC[CH2:3]1.[ClH:2]
bonds: broken C1-Cl2, C3-H4; formed C1-C3, Cl2-H4
reaction energy: -1.8 ± 0.5 kcal/mol
barrier: 80.9 ± 0.5 kcal/mol

* * *

reactant: CS[C@H]1C[C@H]1[OH:3].FCCS[C:2]#[N:1]
product: CS[C@H]1C[C@H]1[O:3][C:2](SCCF)=[NH:1]
bonds: broken O3-H4; formed N1-H4, C2-O3
reaction energy: -12.3 ± 0.8 kcal/mol
barrier: 52.8 ± 0.8 kcal/mol

reactant: CS[C@H]1C[C@H]1[OH:2].FCCSC#[N:1]
product: CS[C@H]1C[C@H]1[O:2][NH:1][C]SCCF
bonds: broken O2-H3; formed N1-O2, N1-H3
reaction energy: 53.6 ± 0.8 kcal/mol
barrier: 71.4 ± 0.8 kcal/mol